Easiest reactions found, calculated (gas phase, electronic energies; reactants and products apart; ±3 kJ/mol)

CCO.N#CCCS(=O)(=O)Cl

| product | barrier (kJ/mol) | reaction energy (kJ/mol) | kind |
|---|---|---|---|
| CCOS(=O)(O)(Cl)CCC#N | 172 | +126 | addition |
| CCOS(=O)(=O)CCC#N.Cl | 202 | -47 |  |